Computed activation energies (electronic energies, gas phase)

Reactions of O=C=C1C[C@@H]2SS[C@]12O

| product | barrier (kcal/mol) |
|---|---|
| O=C=C1CC(SS)C1=O | 21 ± 1 |
| O=C1SSC2CC1=C2O | 33 ± 1 |
| O=C=C(CC=S)C(O)=S | 34 ± 2 |
| O=C1SSC1CC#CO | 40 ± 1 |
| O=C=CCC1SSC1=O | 44 ± 1 |
| O=C=C1CCSSC1=O | 76 ± 1 |